Calculated reactions, lowest barriers found (gas phase, electronic energies; products apart; closed-shell steps only; machine-learned potential)

From COC(=O)CC(N)C=O
- COC1(O)CC(N)=CO1: barrier 50.5 ± 0.6 kcal/mol, ΔE = 16.5 ± 0.6 kcal/mol
- CO/C(O)=C/C(N)C=O: barrier 53.4 ± 0.6 kcal/mol, ΔE = 21.4 ± 0.6 kcal/mol
- C=C(O)OC.N=CC=O: barrier 53.8 ± 0.6 kcal/mol, ΔE = 46.9 ± 0.6 kcal/mol
- COC(=O)C[C@@H]1N[C@H]1O: barrier 61.4 ± 0.6 kcal/mol, ΔE = 19.2 ± 0.6 kcal/mol
- CO.O=CC1CC(=O)N1: barrier 66.1 ± 0.6 kcal/mol, ΔE = 28.4 ± 0.6 kcal/mol
- CO[C@@H]1C[C@@H](N)C(=O)O1: barrier 66.6 ± 0.6 kcal/mol, ΔE = -3.5 ± 0.6 kcal/mol
- COC(=O)C/C(N)=C\O: barrier 72.7 ± 0.6 kcal/mol, ΔE = 7.3 ± 0.6 kcal/mol
- CO/C(O)=C\C(N)C=O: barrier 74.7 ± 0.6 kcal/mol, ΔE = 28.7 ± 0.6 kcal/mol
- COC(C)=O.N=CC=O: barrier 107.3 ± 0.7 kcal/mol, ΔE = 20.9 ± 0.6 kcal/mol

From COCC(C)N
- C=CCOC.N: barrier 70.8 ± 0.4 kcal/mol, ΔE = 19.4 ± 0.4 kcal/mol
- CO[CH-]C(C)[NH3+]: barrier 73.1 ± 0.4 kcal/mol, ΔE = 70.5 ± 0.4 kcal/mol
- CC1CN1.CO: barrier 84.7 ± 0.4 kcal/mol, ΔE = 28.8 ± 0.4 kcal/mol
- COC(C)CN: barrier 86.4 ± 0.5 kcal/mol, ΔE = 0.5 ± 0.4 kcal/mol
- C=O.CC(C)N: barrier 90.5 ± 2.0 kcal/mol, ΔE = 9.7 ± 0.4 kcal/mol
- CNC(C)CO: barrier 103.0 ± 0.4 kcal/mol, ΔE = -3.5 ± 0.4 kcal/mol
- CC=N.COC: barrier 106.7 ± 0.4 kcal/mol, ΔE = 21.7 ± 0.4 kcal/mol

From C=CC(ON)P(C)C
- C/C=C/ON.C=PC: barrier 43.6 ± 0.6 kcal/mol, ΔE = 26.0 ± 0.6 kcal/mol
- C/C=C/P(C)C.N=O: barrier 43.7 ± 0.6 kcal/mol, ΔE = 20.1 ± 0.6 kcal/mol
- C/C=C\P(C)C.N=O: barrier 49.2 ± 0.6 kcal/mol, ΔE = 21.7 ± 2.1 kcal/mol

From CN(C)[C@@H]1C[C@@H]1c1ccc(C(F)(F)F)cc1
- C=C(Cc1ccc(C(F)(F)F)cc1)N(C)C: barrier 68.3 ± 2.3 kcal/mol, ΔE = -9.3 ± 1.1 kcal/mol

From CC(C)(C)[C@@H]1C[C@@H]1O
- C/C(O)=C/C(C)(C)C: barrier 66.8 ± 0.3 kcal/mol, ΔE = -14.6 ± 0.3 kcal/mol
- C=C(O)CC(C)(C)C: barrier 68.0 ± 0.4 kcal/mol, ΔE = -15.4 ± 0.3 kcal/mol
- C=C(CO)C(C)(C)C: barrier 68.7 ± 0.3 kcal/mol, ΔE = -7.3 ± 0.3 kcal/mol
- CC(C=O)C(C)(C)C: barrier 69.2 ± 0.3 kcal/mol, ΔE = -19.2 ± 0.3 kcal/mol
- C/C(=C/O)C(C)(C)C: barrier 70.0 ± 0.3 kcal/mol, ΔE = -9.7 ± 0.3 kcal/mol
- CC(C)(C)CCC=O: barrier 71.0 ± 0.3 kcal/mol, ΔE = -19.6 ± 0.3 kcal/mol

From CC(N)Cl
- CC=N.Cl: barrier 25.5 ± 0.3 kcal/mol, ΔE = 18.4 ± 0.3 kcal/mol
- C=CN.Cl: barrier 77.1 ± 0.3 kcal/mol, ΔE = 21.4 ± 0.3 kcal/mol
- CC(=N)Cl.[H][H]: barrier 108.0 ± 0.3 kcal/mol, ΔE = 29.2 ± 0.3 kcal/mol